Addition, calculated (gas phase, electronic energies; relative to separate molecules; closed-shell steps only)

(reaction energy; kcal/mol)
N#CCO.P | N=C([PH3+])C[O-] | 60.0 ± 0.3
N.N#Cc1ccc(N)cc1 | N#CC1=CC=C(N)C(N)C1 | 13.3 ± 0.7
COc1ccc(C#N)cc1.Cl | COC1=CCC(Cl)(C#N)C=C1 | 21.7 ± 0.8
N#CC(N)=O.[SiH4] | N#CC(N)O[SiH3] | -27.0 ± 0.4
C=COC.N#CC(N)=O | COC(C)NC(=O)C#N | -23.1 ± 0.6
CC(C)C#N.c1ccoc1 | CC(C)=C=NC1CC=CO1 | 20.9 ± 0.7
C=CCC#N.c1cc[nH]c1 | N#CCCCC1C=CN=C1 | -7.4 ± 0.7
C=[N+](C)[O-].CCC#N | CC(C#N)CN(C)O | -20.7 ± 0.6
N#CN.Oc1ccccc1 | N=C(N)C1C=CC=CC1=O | -1.1 ± 0.7
C=P(C)(C)C.CCC#N | CCC(=N)C=P(C)(C)C | -22.1 ± 0.6
BC.CS(=O)(=O)C#N | CBN=CS(C)(=O)=O | -50.7 ± 0.6
COC(=O)C#N.[SiH4] | COC(C#N)O[SiH3] | -25.9 ± 0.5
C=C(C)C#N.C=COC | C=C(C#N)CCCOC | -19.4 ± 0.6
Br.C#N | N=CBr | -6.0 ± 0.3
CBC.N#Cc1cccs1 | CBCC1(C#N)C=CCS1 | 0.8 ± 0.7
F.N#Cc1ccccc1 | F/N=C/c1ccccc1 | 42.8 ± 0.6
CCO.Cc1ccc(C#N)cc1 | CCON[C]c1ccc(C)cc1 | 66.4 ± 0.8
C#N.CCC#N | CC=C=NC=N | 19.4 ± 0.4
N#CF.P | F/C=N/P | -31.7 ± 0.3
C#N.CBC | C=NB(C)C | -36.6 ± 0.3
CC(=O)C#N.Oc1ccccc1 | CC(=O)C(=N)Oc1ccccc1 | -11.5 ± 0.8
N#CC(F)F.c1ccoc1 | N#CC(F)(F)C1C=CCO1 | -8.5 ± 0.7
Br.N#CC(F)(F)F | N=C(Br)C(F)(F)F | -11.8 ± 0.5
CC(=O)OC#N.CN | CNC(=N)OC(C)=O | -33.0 ± 0.6
CCO.CN(C)C#N | CCOC(=N)N(C)C | -20.8 ± 0.6